Easiest reactions found, calculated (gas phase, electronic energies; reactants and products apart; closed-shell steps only; machine-learned potential, ±0.7 kcal/mol)

C/C=C/C1CC(C)=NC1=O

| product | barrier (kcal/mol) | reaction energy (kcal/mol) |
|---|---|---|
| CC1=C[C@H]2C[C@@H](C)N1C2=O | 67.2 | +15.0 |
| C=C[C@H]1[C@H]2CC(C)=N[C@@]12O | 71.1 | +27.4 |
| C/C=C/C=C/C(C)N=C=O | 73.8 | +8.3 |
| C/C=C/C1=C(O)N=C(C)C1 | 76.6 | +6.2 |
| CC=C=CCC(C)N=C=O | 87.4 | +23.2 |

---

CC(F)(/C=C/N)SC=O

| product | barrier (kcal/mol) | reaction energy (kcal/mol) |
|---|---|---|
| C/C(F)=C\C(N)OC=S | 27.4 | +6.5 |
| C/C(F)=C\C(N)SC=O | 41.0 | +1.2 |
| CC(F)(S)/C=C/N.[C-]#[O+] | 56.5 | +3.5 |

---

C[SiH2]C(O)=S.S[C@@]12C[C@@H](C1)P2

| product | barrier (kcal/mol) | reaction energy (kcal/mol) |
|---|---|---|
| C[SiH2][C@](O)(S)S[C@@]12C[C@@H](C1)P2 | 30.1 | -5.8 |
| C[SiH2]C=S.OP1[C@@H]2C[C@@]1(S)C2 | 51.5 | -9.2 |